Computed reactions and their energies (gas phase, no zero-point energy; relative to separate molecules; products apart, ions in contact; closed-shell steps only; from a machine-learned potential)

C/C(F)=C1\NS1.O[SiH2]S
* C/C(F)=C1/SN1[SiH](O)S.[H][H], ΔE = -11.5 ± 0.6 kcal/mol
* CC(F)C1=NS1.O[SiH2]S, ΔE = -7.1 ± 0.6 kcal/mol

* * *

CC1CC=C1F.N=N[C@@H]1C[C@@H]1F
* C[C@@H]1C[C@H](N/N=C2/C[C@@H]2F)[C@H]1F, ΔE = -17.7 ± 0.8 kcal/mol

* * *

C=CCC1(C)CCCCC1
* C=CC.CC1=CCCCC1, ΔE = 20.2 ± 0.4 kcal/mol

* * *

CN=C=C=C(C)Cl
* CC#C/C(Cl)=N/C, ΔE = -9.3 ± 0.5 kcal/mol
* C=N[C]/C=C(\C)Cl, ΔE = 5.6 ± 0.5 kcal/mol
* C/C(Cl)=C(/C)C#N, ΔE = -46.3 ± 0.5 kcal/mol
* C=C(Cl)C#CNC, ΔE = 3.9 ± 0.5 kcal/mol
* C=NC=C=C(C)Cl, ΔE = -1.7 ± 0.5 kcal/mol

* * *

C=CN(C)CC(C)CSC
* C/C=N/C.C=C(C)CSC, ΔE = 11.5 ± 0.7 kcal/mol
* C/C=N\C.C=C(C)CSC, ΔE = 15.0 ± 0.7 kcal/mol
* C=CN(C)CC(=C)C.CS, ΔE = 20.5 ± 0.7 kcal/mol

* * *

C#CCC1=CC1.CCC1(O)CO1
* C#CCC1(OC(C)(O)CC)C=C1, ΔE = -34.0 ± 0.5 kcal/mol

* * *

N#CC1CSC=C(N=S)C1
* C=C(C=S)N=S.C=CC#N, ΔE = 51.4 ± 2.1 kcal/mol
* C1S[C@@H]2C3=NSN=C2[C@@H]1C3, ΔE = 33.5 ± 2.1 kcal/mol
* C1SC2C3=N[S+]4[C-](C1C3)N24, ΔE = 70.9 ± 2.1 kcal/mol

* * *

CC1=C(ON=S)C1
* CC1=C([O-])C1.N#[S+], ΔE = 0.5 ± 2.1 kcal/mol

* * *

CBN/N=C1\C=C=CSC1
* C#CC=C=NNBC.C=S, ΔE = 41.4 ± 0.8 kcal/mol
* C#CC=S.C=C=NNBC, ΔE = 38.7 ± 0.8 kcal/mol
* CBN=NC12C=C1CSC2, ΔE = 27.9 ± 0.7 kcal/mol
* CB/N=N/C1=CC=CSC1, ΔE = -20.9 ± 0.7 kcal/mol

* * *

O[C@@]12C[C@@H](CO1)[C@@H]2OCCl
* C=C(O)OC/C=C/OCCl, ΔE = 3.0 ± 0.7 kcal/mol
* C[C@H]1COC(=O)[C@H]1OCCl, ΔE = -39.3 ± 0.7 kcal/mol
* O=C1CC(COCCl)CO1, ΔE = -39.9 ± 0.7 kcal/mol
* OC[C@@H]1C=C(O)[C@H]1OCCl, ΔE = 2.7 ± 0.7 kcal/mol
* O=C[C@@H]1CO[C@](O)(CCl)C1, ΔE = -34.6 ± 0.7 kcal/mol

* * *

C/C(=C/C=N)[C@@](C)(Cl)[C@H](C)S
* C/C(Cl)=C(\C)CC=N.CC=S, ΔE = 19.9 ± 0.8 kcal/mol
* C[C@@H]1S[C@H](C=N)[C@H](C)[C@@]1(C)Cl, ΔE = -20.9 ± 0.8 kcal/mol
* CC(=C=CN)[C@@](C)(Cl)[C@H](C)S, ΔE = 12.5 ± 0.8 kcal/mol
* C/C(Cl)=C(\C)C=C=N.CCS, ΔE = 23.7 ± 0.8 kcal/mol
* C=C(/C=C/N)[C@@](C)(Cl)[C@H](C)S, ΔE = 1.4 ± 0.8 kcal/mol
* C.CC1=CC(=N)[C@]1(Cl)[C@H](C)S, ΔE = 16.6 ± 0.8 kcal/mol

* * *

CSC1=C(C)C(SC)N1C
* C/N=C(SC)/C(C)=C/SC, ΔE = -14.0 ± 0.7 kcal/mol
* C=S.CSC1C(C)=CN1C, ΔE = 35.7 ± 0.7 kcal/mol
* CS/C(=C(\C)C=S)N(C)C, ΔE = -7.5 ± 0.7 kcal/mol